Lowest calculated barriers found (gas phase, electronic energies; relative to separate molecules; from a machine-learned potential, ±4 kJ/mol)

reaction, barrier, reaction energy (kJ/mol)
C=C(Br)C(N)F.S=C1CSC1S -> C=C(Br)[C@@H](F)[NH2+][C@]1([S-])CS[C@H]1S | 50 | 27
C=C(Br)C(N)F.S=C1CSC1S -> C[C@@](Br)(SC1=C(S)SC1)[C@H](N)F | 121 | -113
C=C(Br)C(N)F.S=C1CSC1S -> N[C@@H](F)[C@@H](Br)CSC1=CS[C@@H]1S | 130 | -83
C=C(Br)C(N)F.S=C1CSC1S -> C=C(Br)[C@@H](F)NS[C@H]1CS[C@H]1S | 218 | -38